Computed reactions, easiest found (gas phase, no zero-point energy; relative to separate molecules; ±3 kJ/mol)

# CC#C/C=N/C.CCO

| product | barrier (kJ/mol) | reaction energy (kJ/mol) | kind |
|---|---|---|---|
| CCOC(C)=C=CNC | 134 | -60 | addition |
| C/C=C(\C=N\C)OCC | 188 | -123 | addition |
| CNC=C=C(C)CCO | 259 | -75 | addition |